Lowest calculated barriers found (gas phase, no zero-point energy; reactants and products apart; closed-shell steps only)

Reactant: C=CC(=O)CC1(C)CN1
Product: C[C@@H]1C(=O)C[C@@]2(C)CN12
Barrier: 238 ± 3 kJ/mol
Reaction energy: -66 ± 3 kJ/mol

Reactant: C=CC(=O)CC1(C)CN1
Product: C=CC(=O)C/C(C)=N\C
Barrier: 283 ± 3 kJ/mol
Reaction energy: -37 ± 3 kJ/mol

Reactant: C=CC(=O)CC1(C)CN1
Product: C=CC(=O)C/C(C)=N/C
Barrier: 288 ± 3 kJ/mol
Reaction energy: -45 ± 3 kJ/mol

Reactant: C=CC(=O)CC1(C)CN1
Product: C[C@@H]1C[C@]2(CN2)CC1=O
Barrier: 302 ± 9 kJ/mol
Reaction energy: -66 ± 3 kJ/mol

Reactant: C=CC(=O)CC1(C)CN1
Product: O=C1CCCC2(CN2)C1
Barrier: 396 ± 3 kJ/mol
Reaction energy: -79 ± 3 kJ/mol

Reactant: CC(=O)Oc1cccnc1N=[N+]=[N-]
Product: CC(=O)Oc1cccn2nnnc12
Barrier: 80 ± 4 kJ/mol
Reaction energy: -10 ± 4 kJ/mol

Reactant: C=C(C)c1cccnc1C1CC1
Product: C=C(C)c1cccnc1/C=C/C
Barrier: 262 ± 9 kJ/mol
Reaction energy: -33 ± 4 kJ/mol

Reactant: C=NN[C@@H](C)C(=O)[C@@H](C)CC
Product: C/C=C(/OCN=N)C(C)CC
Barrier: 222 ± 3 kJ/mol
Reaction energy: 88 ± 3 kJ/mol

Reactant: C=NN[C@@H](C)C(=O)[C@@H](C)CC
Product: CC[C@H](C)C(=O)[C@H](C)/N=N/C
Barrier: 276 ± 3 kJ/mol
Reaction energy: 1 ± 3 kJ/mol

Reactant: CNCOC(=O)N=O
Product: C=NC.O=NC(=O)O
Barrier: 63 ± 2 kJ/mol
Reaction energy: 78 ± 2 kJ/mol

Reactant: CC1(CNC=O)CC1
Product: CC1(C/N=C/O)CC1
Barrier: 198 ± 2 kJ/mol
Reaction energy: 51 ± 2 kJ/mol

Reactant: CC1(CNC=O)CC1
Product: CCC1(C)CN1C=O
Barrier: 285 ± 2 kJ/mol
Reaction energy: 43 ± 2 kJ/mol

Reactant: CC1(CNC=O)CC1
Product: CC/C(C)=C/NC=O
Barrier: 307 ± 9 kJ/mol
Reaction energy: -37 ± 2 kJ/mol

Reactant: CC1(CNC=O)CC1
Product: OC1CC2(CC2)CN1
Barrier: 362 ± 2 kJ/mol
Reaction energy: 53 ± 2 kJ/mol

Reactant: CC1(CNC=O)CC1
Product: CC1(C)CC1.N=C=O
Barrier: 395 ± 3 kJ/mol
Reaction energy: 30 ± 2 kJ/mol

Reactant: CC1(CNC=O)CC1
Product: C/C=C(\C)CNC=O
Barrier: 422 ± 2 kJ/mol
Reaction energy: -29 ± 2 kJ/mol

Reactant: FC(F)C1=CCC1.NO
Product: ON[C@@H]1CC[C@H]1C(F)F
Barrier: 181 ± 3 kJ/mol
Reaction energy: -121 ± 3 kJ/mol

Reactant: FC(F)C1=CCC1.NO
Product: ONC1(C(F)F)CCC1
Barrier: 204 ± 3 kJ/mol
Reaction energy: -119 ± 3 kJ/mol

Reactant: FC(F)C1=CCC1.NO
Product: NO[C@@H]1CC[C@H]1C(F)F
Barrier: 212 ± 3 kJ/mol
Reaction energy: -105 ± 3 kJ/mol

Reactant: FC(F)C1=CCC1.NO
Product: NOC1(C(F)F)CCC1
Barrier: 222 ± 3 kJ/mol
Reaction energy: -101 ± 3 kJ/mol

Reactant: C#[N+][O-].C1=C(Oc2ccccc2)CC1
Product: C1=NO[C@@H]2CC[C@]12Oc1ccccc1
Barrier: 70 ± 4 kJ/mol
Reaction energy: -202 ± 4 kJ/mol